Reactions found by calculation (gas phase, no zero-point energy; relative to separate molecules; machine-learned potential, ±3 kJ/mol)

C1SC1[CH:1]=[CH2:2].CC(=[O:3])[OH:4] → CC([O:3][C@@H:1]([C@H]1CS1)[CH3:2])=[O:4] (addition): broken O4–H5; formed C1–O3, C2–H5; barrier 140 kJ/mol, energy change -71 kJ/mol

C1SC1[CH:1]=[CH2:2].CC(=[O:3])[OH:4] → CC([O:3][C@H:1]([C@H]1CS1)[CH3:2])=[O:4] (addition): broken O4–H5; formed C1–O3, C2–H5; barrier 161 kJ/mol, energy change -75 kJ/mol

C([CH:1]1CS1)=[CH2:2].C[C:3](O)=[O:4] → C[C:3](O)([CH2:2]/C=[C:1]1/CS1)[OH:4] (addition): broken C1–H5; formed C2–C3, H5–O4; barrier 212 kJ/mol, energy change 24 kJ/mol

C1SC1[CH:1]=[CH2:2].CC(=O)[OH:3] → CC(=O)[O:3][CH2:2][CH2:1]C1CS1 (addition): broken O3–H4; formed C1–H4, C2–O3; barrier 237 kJ/mol, energy change -63 kJ/mol